Calculated relative energies of isomers, kJ/mol (gas phase, electronic energies; best shapes found; ±2 kJ/mol)

CC1(Br)CCNCS1  0
C[C-]1CCNC[S+]1Br  87
C/C(Br)=C/CNCS  97

---

C=C(C)/C(S)=C/CC  0
CC[C@@H]1C[C@@H](C)C1=S  6
CC/C=C1\SC1(C)C  13
CCC1CC(C)=C1S  21
CC(C)=C(S)C1CC1  36

---

CCC1N=C(C)CO1  0
CC/C=N/C(C)=C\O  39
CC/C=N/C(C)C=O  42
CC/C=N\C(C)C=O  56
CC/C=N\C(C)=C/O  71
C/C=C/N=C(/C)CO  82

---

C/C(=C\O)CO/N=C\O  0
C/C(=C\O)CO/N=C/O  21
C[C@@]12CON1CO[C@@H]2O  37
CC1(C=O)CON1CO  69

---

CO/C(C)=C\SCSC  0
COC1(C)[CH-][SH+]CSC1  161
C=[O+][C-](C)CSCSC  180

---

[C-]#[N+]C(Br)=C=C  0
C=C=[C-][N+]#CBr  123
C=C1C2=NC12Br  149